Loss of propene, calculated (gas phase, electronic energies; products apart; closed-shell steps only; machine-learned potential)

(barrier, reaction energy; kcal/mol)
- CCCC(C)/N=N\C → C/C=N/NC.C=CC: 56 ± 1, +16 ± 1
- CCCON/C(S)=N/CO → C=CC.OC/N=C(\S)NO: 63 ± 1, +14 ± 1
- C=C(C)C(F)(S)C=O → C=CC.O=CC(F)=S: 58 ± 2, +21 ± 1
- CCCCC(=O)CC(C)C → C=C(O)CC(C)C.C=CC: 63 ± 1, +34 ± 1
- CC(C)C=C=O → C#CO.C=CC: 73 ± 1, +57 ± 1
- CC/C(F)=N/C(C)C → C=CC.CCC(=N)F: 76 ± 1, +21 ± 1
- CC(C)N1SSCC1(C)S → C=CC.CC1(S)CSSN1: 73 ± 1, +17 ± 1
- CB(C(C)CO)N(C)C → C=CC.CB(O)N(C)C: 37 ± 1, -18 ± 1
- COC(=S)NC(C)C → C=CC.COC(=N)S: 61 ± 1, +35 ± 1
- C=CC(CCC)SCCC → C/C=C\SCCC.C=CC: 61 ± 1, +22 ± 1